Calculated reaction path (electronic energies, gas phase; ±0.7 kcal/mol)

CN(N)C1(C)CC=CCS1 → C=C(C/C=C\CS)N(C)N

24
reactant, positions in Å
C -1.77 1.87 0.71
N -1.46 0.65 -0.01
N -1.40 0.90 -1.42
C -0.22 -0.00 0.41
C -0.22 -0.20 1.92
C -0.17 -1.38 -0.28
C 1.17 -2.06 -0.21
C 2.24 -1.42 -0.68
C 2.07 -0.04 -1.24
S 1.27 1.02 0.00
H -1.92 1.67 1.77
H -2.70 2.27 0.31
H -0.99 2.64 0.60
H -0.86 1.76 -1.58
H -2.35 1.06 -1.73
H -0.06 0.73 2.46
H 0.58 -0.88 2.18
H -1.18 -0.63 2.24
H -0.45 -1.22 -1.32
H -0.94 -1.99 0.18
H 1.25 -3.04 0.23
H 3.23 -1.86 -0.64
H 3.02 0.44 -1.47
H 1.46 -0.05 -2.14

24
transition state, 42.6 kcal/mol above the reactant
C -1.87 1.61 0.51
N -1.42 0.43 -0.23
N -1.56 0.45 -1.63
C -0.71 -0.53 0.33
C -0.32 -0.40 1.71
C -0.09 -1.62 -0.49
C 1.37 -1.79 -0.14
C 2.27 -0.80 -0.21
C 1.99 0.60 -0.65
S 1.79 1.71 0.80
H -2.31 1.32 1.46
H -2.62 2.11 -0.09
H -1.01 2.26 0.68
H -1.06 1.26 -1.97
H -2.55 0.59 -1.83
H 0.59 0.38 1.57
H 0.08 -1.32 2.12
H -1.02 0.09 2.37
H -0.25 -1.43 -1.55
H -0.63 -2.54 -0.24
H 1.68 -2.76 0.23
H 3.28 -1.00 0.12
H 2.83 0.97 -1.23
H 1.12 0.63 -1.30

24
product, 17.5 kcal/mol relative to the reactant
C -2.59 1.10 0.71
N -1.81 0.24 -0.16
N -1.38 0.90 -1.34
C -0.74 -0.46 0.45
C -0.43 -0.35 1.75
C -0.06 -1.45 -0.47
C 1.35 -1.79 -0.09
C 2.40 -0.99 -0.33
C 2.31 0.34 -0.99
S 2.57 1.70 0.20
H -2.98 0.51 1.54
H -3.42 1.49 0.14
H -2.00 1.93 1.11
H -1.04 1.83 -1.11
H -2.20 1.02 -1.93
H 1.61 1.31 1.04
H 0.35 -0.98 2.16
H -0.94 0.32 2.42
H -0.10 -1.05 -1.48
H -0.67 -2.36 -0.48
H 1.53 -2.72 0.43
H 3.39 -1.29 0.01
H 3.10 0.48 -1.73
H 1.35 0.48 -1.49

Bond lengths, start to saddle to product (Å; atoms in order): C4–S10 1.86, 3.38, 3.96; C5–H16 1.09, 1.21, 2.72; S10–H16 2.81, 1.94, 1.34